Isomers by computed energy, kcal/mol (gas phase, electronic energies; best shapes found; machine-learned potential, ±0.6 kcal/mol)

isomer,energy
N[C@H]1CC(=S)CC[C@H]1N,0.0
C=C(S)CCC(N)C=N,22.5
N=CCC[C@@]1(S)C[C@@H]1N,28.7
N[C@@H]1CCC([S-])=C[C@@H]1[NH3+],32.7
N[C@@H]1CC[C@H]([S-])CC1=[NH2+],43.4

isomer,energy
CP(C)CCCS(C)=O,0.0
[CH2-][S+](O)CCCP(C)C,28.2
CP(C)CC[CH-][S+](C)O,28.4
[CH2-][S+](C)OCCP(C)C,36.0

isomer,energy
CN1[C@H](Cl)C[C@@]1(F)C#N,0.0
CN1C(F)=C=NCC1Cl,44.2
CN1[C@H](F)C#[N+][CH-][C@H]1Cl,56.4

isomer,energy
CC(=O)CCCCCl,0.0
O=CCCCCCCl,7.6
OC/C=C/CCCCl,18.6
OC/C=C\CCCCl,20.2
ClCCCCC1CO1,28.8

isomer,energy
O=C(O)CCCOS(=O)(=O)O,0.0
O=C(O)CCC[OH+]S(=O)(=O)[O-],14.9
O=S(=O)(O)OCCC=C(O)O,29.2
O=C(O)CCC1OS1(=O)(O)O,61.8

isomer,energy
C=C(N)/C(Cl)=C\C(C)=C\C,0.0
CC/C(C)=C1\CC(N)=C1Cl,1.9
CCC(C)=C=C(Cl)C(C)=N,6.1
C=C(N)C(Cl)=C=C(C)CC,10.4